Computed reactions, easiest found (gas phase, no zero-point energy; reactants and products apart; ±2 kJ/mol)

product, barrier, reaction energy (kJ/mol)

Reactions of CO/C(F)=C\F.FC(S)Br
CO[C@@](F)(CF)S[C@H](F)Br	130	-122
CO[C@@](F)(CF)S[C@@H](F)Br	131	-122


Reactions of C[C@@H](N)[C@@](N)(O)OC(=S)PF
CC(N)C(=O)OC(=S)PF.N	174	48
CC(N)C(=N)OC(=S)PF.O	284	76


Reactions of C[C@@](O)(F)C[C@@H](N)O
CC(O)(F)CC=O.N	161	56
CC(=O)CC(N)O.F	192	45
CC(O)(F)CC=N.O	225	72
C/C(O)=C\C(N)O.F	258	108
C=C(O)CC(N)O.F	274	92
CC(O)(F)/C=C/N.O	277	77
CC(C)(O)F.NC=O	347	12


Reactions of CC(O)(/C=C\N)CS
C[C@@]1(O)CS[C@H](N)C1	160	-70
C/C(=C/C=N)CS.O	169	52
C/C(O)=C\CN.C=S	223	142
C=CN.CC(=O)CS	269	61
C.N=C/C=C(\O)CS	288	28


Reactions of CCC1(S)C=CPN1
CCC1([S-])C=CP[NH2+]1	130	96
CC[C@@]12NPC[C@@H]1S2	228	-18
CCC1=C=CPN1.S	229	252
C=C.SC1=CCPN1	267	107
CC.S=c1cc[pH][nH]1	302	3


Reactions of CC/C=C1\CCC(Cl)O1
CC/C=C1\CC=CO1.Cl	181	85
CCC#CCCC(O)Cl	351	91